Easiest reactions found, calculated (gas phase, electronic energies; relative to separate molecules; ±0.5 kcal/mol)

# CCC(=O)OC(C)=O.O=CO
* CCC(O)(OC=O)OC(C)=O, ΔE -5.0 kcal/mol, barrier 13.9 kcal/mol  (addition)
* C/C=C(/OC(C)=O)OC(O)O, ΔE 20.2 kcal/mol, barrier 44.0 kcal/mol  (addition)